Reactions found by calculation (gas phase, electronic energies; relative to separate molecules; ±0.8 kcal/mol)

reactant: CC(Br)C1[CH:3]=[CH:4]1.O=CC([CH3:1])=[S:2]
product: C[C@@H](Br)[C@H]1[C@H:3]([S:2]C(C=O)=[CH2:1])[CH2:4]1
bonds: broken C1–H5; formed S2–C3, H5–C4
barrier: 13.3 kcal/mol
reaction energy: -46.0 kcal/mol

reactant: CC(Br)[CH:3]1C=[CH:4]1.C[C:1](C=O)=[S:2]
product: C[C@@H](Br)[C:3]1=C[C@@H:4]1[S:2][C@H:1](C)C=O
bonds: broken C3–H5; formed C1–H5, S2–C4
barrier: 15.3 kcal/mol
reaction energy: -22.9 kcal/mol

reactant: CC(=S)[CH:1]=[O:2].CC(Br)[CH:3]1C=[CH:4]1
product: CC(=S)[C@@H:1]([OH:2])[C@H:4]1C=[C:3]1[C@@H](C)Br
bonds: broken C3–H5; formed C1–C4, O2–H5
barrier: 27.2 kcal/mol
reaction energy: -19.7 kcal/mol

reactant: CC(=S)[CH:1]=[O:2].CC(Br)[CH:3]1C=[CH:4]1
product: CC(=S)[CH2:1][O:2][C@@H:4]1C=[C:3]1[C@@H](C)Br
bonds: broken C3–H5; formed C1–H5, O2–C4
barrier: 31.2 kcal/mol
reaction energy: -9.4 kcal/mol